Calculated reactions, lowest barriers found (gas phase, no zero-point energy; products apart; closed-shell steps only; machine-learned potential)

reaction, barrier, reaction energy (kJ/mol)
CN(C)C1CCC(=O)N1>>CN(C)C1CCC(O)=N1  216 ± 3  45 ± 3
CN(C)C1CCC(=O)N1>>CN(C)C(=N)CCC=O  309 ± 3  85 ± 3
CN(C)C1CCC(=O)N1>>CN(C)C1CC=C(O)N1  327 ± 3  113 ± 3
CN(C)C1CCC(=O)N1>>CN(C)C(N)CC=C=O  350 ± 3  151 ± 3
CN(C)C1CCC(=O)N1>>CN(C)[C@H](N)[C@H]1CC1=O  382 ± 3  229 ± 3
C=CCC1CCC(=O)N1>>C=CC.O=C1CCC=N1  234 ± 3  121 ± 3
C=CCC1CCC(=O)N1>>C=CC.O=C1CC=CN1  251 ± 3  99 ± 3
C=CCC1CCC(=O)N1>>C1COC2=NC(C1)CC2  310 ± 3  159 ± 3
C=CCC1CCC(=O)N1>>C=C/C=C/CCC(=N)O  324 ± 3  92 ± 3
C=CCC1CCC(=O)N1>>C=CCC(N)CC=C=O  351 ± 3  155 ± 3
C=CCC1CCC(=O)N1>>C[C@H]1C[C@@H]2C[C@H]1C(=O)N2  363 ± 3  -43 ± 3
C=CCC1CCC(=O)N1>>C=CCC(=N)CCC=O  376 ± 3  121 ± 3
C=CCC1CCC(=O)N1>>O=C1CCC2CCCN12  380 ± 3  -51 ± 3
CSC1CCC(=O)N1>>CSC1CCC(O)=N1  214 ± 2  45 ± 2
CSC1CCC(=O)N1>>CSC(=O)CCC=N  244 ± 2  79 ± 2
CSC1CCC(=O)N1>>CS.O=C1CC=CN1  248 ± 3  96 ± 2
CSC1CCC(=O)N1>>CS.O=C1CCC=N1  267 ± 2  118 ± 2
CSC1CCC(=O)N1>>O[C@]12CC[C@H](N1)SC2  327 ± 2  47 ± 2
CSC1CCC(=O)N1>>CSC1CC=C(O)N1  327 ± 2  117 ± 2
CSC1CCC(=O)N1>>CSC(=N)CCC=O  357 ± 2  99 ± 2
CSC1CCC(=O)N1>>CCC(N=C=O)SC  437 ± 3  49 ± 2
CSC1CCC(=O)N1>>CCC(=O)/N=C/SC  481 ± 2  70 ± 2
C=C(C)C1CCC(=O)N1>>C=C(C)C1CCC(O)=N1  217 ± 3  49 ± 3
C=C(C)C1CCC(=O)N1>>C=C(C)C1CC=C(O)N1  324 ± 3  112 ± 3
C=C(C)C1CCC(=O)N1>>C=C(C)/C=C/CC(N)=O  362 ± 9  43 ± 3
C=C(C)C1CCC(=O)N1>>C=C(C)C(=N)CCC=O  362 ± 3  114 ± 3
COc1ccc(C2CCC(=O)N2)cc1>>CCC(=O)/N=C/c1ccc(OC)cc1  465 ± 4  74 ± 4
O=C1CCC(Oc2ccccc2)N1>>O=C1CCC=N1.Oc1ccccc1  238 ± 4  102 ± 4
O=C1CCC(Oc2ccccc2)N1>>N=C(CCC=O)Oc1ccccc1  363 ± 4  104 ± 4
O=C1CCC(Oc2ccccc2)N1>>CCC(N=C=O)Oc1ccccc1  428 ± 4  52 ± 4
O=C1CCC(Oc2ccccc2)N1>>CCC(=O)/N=C\Oc1ccccc1  464 ± 4  89 ± 4
COCC1CCC(=O)N1>>COCC1CCC(O)=N1  220 ± 3  50 ± 3
COCC1CCC(=O)N1>>COCC1CC=C(O)N1  329 ± 3  112 ± 3
COCC1CCC(=O)N1>>CO/C=C/CCC(=N)O  330 ± 3  94 ± 3
COCC1CCC(=O)N1>>COCC(N)CC=C=O  356 ± 3  155 ± 3
COCC1CCC(=O)N1>>COCC(=N)CCC=O  385 ± 3  119 ± 3
COCC1CCC(=O)N1>>CCC(COC)N=C=O  429 ± 3  50 ± 3
COCC1CCC(=O)N1>>CCC1COCC(=O)N1  449 ± 3  -2 ± 3
O=C1CCC(c2ccc(C(F)(F)F)cc2)N1>>N[C@H](c1ccc(C(F)(F)F)cc1)[C@H]1CC1=O  381 ± 5  229 ± 5
NCC1CCC(=O)N1>>NCC1CCC(O)=N1  219 ± 2  48 ± 2
NCC1CCC(=O)N1>>O[C@]12CC[C@H](CN1)N2  243 ± 2  80 ± 2
NCC1CCC(=O)N1>>NC1CCC(=O)NC1  281 ± 2  1 ± 2
NCC1CCC(=O)N1>>C=C1CCC(=O)N1.N  308 ± 2  44 ± 2
NCC1CCC(=O)N1>>NCC1CC=C(O)N1  326 ± 2  111 ± 2
NCC1CCC(=O)N1>>N=C(O)CC/C=C/N  327 ± 2  94 ± 2
NCC1CCC(=O)N1>>CCC1CNC(=O)N1  336 ± 2  -26 ± 2
NCC1CCC(=O)N1>>N=C(CN)CCC=O  379 ± 2  116 ± 2
NCC1CCC(=O)N1>>CN.O=C1CCC=N1  464 ± 2  133 ± 2
NCC1CCC(=O)N1>>CCC(=O)/N=C\CN  466 ± 2  101 ± 2
O=C1CCC(C2CCC2)N1>>OC1=CCC(C2CCC2)N1  324 ± 3  113 ± 3
O=C1CCC(C2CCC2)N1>>O[C@]12CC[C@H](N1)[C@@H]1CC[C@@H]12  365 ± 3  60 ± 3
O=C1CCC(C2CCC2)N1>>NC(=O)CCC=C1CCC1  367 ± 3  61 ± 3
O=C1CCC(C2CCC2)N1>>N=C(CCC=O)C1CCC1  367 ± 3  121 ± 3
O=C1CCC(C2CCC2)N1>>CCC(N=C=O)C1CCC1  425 ± 3  46 ± 3
O=C1CCC(C2CCC2)N1>>C1CCC1.O=C1CCC=N1  433 ± 3  133 ± 3
O=C1CCC(C2CCC2)N1>>CCC(=O)/N=C/C1CCC1  466 ± 3  94 ± 3
O=C1CCC(O)N1>>OC1=NC(O)CC1  221 ± 2  48 ± 2
O=C1CCC(O)N1>>NC(=O)CCC=O  225 ± 2  24 ± 2
O=C1CCC(O)N1>>N=C(O)CCC=O  242 ± 2  77 ± 2
O=C1CCC(O)N1>>O.O=C1CCC=N1  253 ± 2  91 ± 2
O=C1CCC(O)N1>>O.O=C1CC=CN1  273 ± 2  69 ± 2
O=C1CCC(O)N1>>OC1=CCC(O)N1  332 ± 2  112 ± 2
O=C1CCC(O)N1>>O=C1CCC(=O)N1.[H][H]  346 ± 2  43 ± 2
O=C1CCC(O)N1>>CCC(O)N=C=O  435 ± 2  50 ± 2